Computed reactions, easiest found (electronic energies, gas phase; relative to separate molecules; products apart, ions in contact; machine-learned potential)

reaction, reaction energy, barrier (eV)
CC(CC=N)C(=O)C(=O)O >> CC1C=CNC(O)(O)C1=O  -0.02 ± 0.03  1.63 ± 0.03
CC(CC=N)C(=O)C(=O)O >> C[C@@H]1C=CN[C@@]1(O)C(=O)O  -0.18 ± 0.03  1.68 ± 0.03
CC(CC=N)C(=O)C(=O)O >> CC(/C=C/N)C(=O)C(=O)O  0.05 ± 0.03  2.98 ± 0.03
CC(CC=N)C(=O)C(=O)O >> C/C=C(/O)C(=O)O.C=C=N  1.44 ± 0.03  3.13 ± 0.03
CC(CC=N)C(=O)C(=O)O >> CC1CC(=N)OC1=C(O)O  0.44 ± 0.03  3.79 ± 0.03
CC(CC=N)C(=O)C(=O)O >> CC(C)C(=O)C(=O)OC=N  0.30 ± 0.03  4.36 ± 0.03
C=NC(C)=C=N.CC(=N)[SiH3] >> CC1=NCNC(C)([SiH3])C1=N  -2.27 ± 0.03  0.42 ± 0.03
C=NC(C)=C=N.CC(=N)[SiH3] >> CC(=N)[SiH2]C/N=C(/C)C=N  -1.82 ± 0.03  1.02 ± 0.03
C=NC(C)=C=N.CC(=N)[SiH3] >> C/N=C(/C)C(=N)[SiH2]C(C)=N  -1.66 ± 0.03  1.04 ± 0.03
C=NC(C)=C=N.CC(=N)[SiH3] >> C=NC(C)(C=N)[SiH2]C(C)=N  -1.51 ± 0.03  1.39 ± 0.03
C=NC(C)=C=N.CC(=N)[SiH3] >> C/N=C(/C)C#[NH+].C=C([NH-])[SiH3]  1.70 ± 0.09  1.97 ± 0.09